Substituent effects on [R]C=C with hydroxyborane (addition), computed (gas phase, no zero-point energy; relative to separate molecules; lowest routes found; machine-learned potential, ±0.018 eV)

R = mercapto: BO.C=CS → CC(S)BO

R,barrier / eV,reaction energy / eV
carboxy,0.55,-1.63
fluoro,0.84,-1.53
mercapto,0.70,-1.54
nitro,0.58,-1.72
methoxy,0.86,-1.15